Lowest calculated barriers found (gas phase, no zero-point energy; relative to separate molecules; products apart, ions in contact)

reaction, reaction energy, barrier (kJ/mol)
CO[C@@H]1[C@H]2OC(C)=C2P[C@H]1C>>CO[C@@H]1C=C(C(C)=O)P[C@H]1C,-132 ± 3,86 ± 3
CO[C@@H]1[C@H]2OC(C)=C2P[C@H]1C>>C=C[C@H](OC)[C@H]1O[C@H](C)C1=P,66 ± 3,243 ± 3
CO[C@@H]1[C@H]2OC(C)=C2P[C@H]1C>>CC#CP[C@@H](C)[C@@H](C=O)OC,16 ± 3,252 ± 3
C=C(C)C#CONCC>>C=C(C)C=C=O.CC=N,-233 ± 3,58 ± 3
C=C(C)C#CONCC>>C=C(C)C(=C=O)NCC,-269 ± 3,78 ± 9
CN1BC1C#N>>BC(C#N)N=C,87 ± 2,131 ± 2
CN1BC1C#N>>C=NBC=C=N,-13 ± 2,183 ± 2
CN1BC1C#N>>CN1BN=C=C1,120 ± 9,223 ± 2
CN1BC1C#N>>C[N+]1=C(C#N)[BH2-]1,85 ± 2,250 ± 2
Clc1coc(Cl)n1.NO/C(F)=N\O>>NO[C@]1(F)[C@@H]2O[C@@](Cl)(N=C2Cl)N1O,-37 ± 4,133 ± 4
Clc1coc(Cl)n1.NO/C(F)=N\O>>NO/C(F)=N\OC1(Cl)NC(Cl)=CO1,-2 ± 4,182 ± 4
Clc1coc(Cl)n1.NO/C(F)=N\O>>NO/C(F)=N\OC1(Cl)N=C(Cl)CO1,-45 ± 4,224 ± 4
Clc1coc(Cl)n1.NO/C(F)=N\O>>O/N=C(/F)ONC1(Cl)N=C(Cl)CO1,-53 ± 4,224 ± 4
Clc1coc(Cl)n1.NO/C(F)=N\O>>NO/C(F)=N\O[C@H]1OC(Cl)=N[C@@H]1Cl,-56 ± 4,247 ± 4
CC/C(=C\NS)CN>>CCC(S)(C=N)CN,-57 ± 2,201 ± 9
CC/C(=C\NS)CN>>C=C(/C=N/S)CC.N,18 ± 2,279 ± 2
CC/C(=C\NS)CN>>CCC(/C=N/S)CN,-20 ± 2,281 ± 2
N=CC1(F)CCN=C1Cl>>C#N.FC1=C(Cl)NCC1,94 ± 3,201 ± 3
N=CC1(F)CCN=C1Cl>>F.N=CC1=CCN=C1Cl,23 ± 3,257 ± 3
N=CC1(F)CCN=C1Cl>>F.N=CC1=C(Cl)N=CC1,24 ± 3,287 ± 3
N=CC1(F)CCN=C1Cl>>F.N=C=C1CCN=C1Cl,64 ± 3,325 ± 3
N=CC1(F)CCN=C1Cl>>F[C@]12C=N[C@@]1(Cl)NCC2,55 ± 3,378 ± 3
COCOC(/C=C\[SiH3])=[O+]\C>>CO/C(=C/C[SiH3])O/C=[O+]/C,54 ± 3,219 ± 3
COCOC(/C=C\[SiH3])=[O+]\C>>C/[O+]=C/C=C\[SiH3].C=O.C=O,140 ± 3,222 ± 3
COCOC(/C=C\[SiH3])=[O+]\C>>C=O.COC(/C=C\[SiH3])=[O+]\C,26 ± 3,270 ± 3
COCOC(/C=C\[SiH3])=[O+]\C>>COCO/C(=C/C=[SiH2])[OH+]C,228 ± 3,272 ± 3
COCOC(/C=C\[SiH3])=[O+]\C>>C.COCOC1=[O+][SiH2]C=C1,-140 ± 3,273 ± 3
C=CCCC(=O)C(=O)CC(N)=O>>C=CCCC1(O)OC(N)=CC1=O,20 ± 4,181 ± 4
C=CCCC(=O)C(=O)CC(N)=O>>C=CCCC(=O)C(=O)CC(=N)O,55 ± 4,198 ± 4
C=CCCC(=O)C(=O)CC(N)=O>>NC(=O)CC1OCC=CCC1=O,0 ± 4,254 ± 4
C=CCCC(=O)C(=O)CC(N)=O>>C=CCCC(=O)C(=O)C=C=O.N,120 ± 4,294 ± 4